[R]CC#N with cyclopentadiene (addition): computed barriers for 12 substituents R (gas phase, electronic energies; relative to separate molecules; lowest routes found; machine-learned potential, ±3 kJ/mol)

R = hydroxymethyl: C1=CCC=C1.N#CCCO → N=C(CCO)C1C=CC=C1

| R | barrier (kJ/mol) | reaction energy (kJ/mol) |
|---|---|---|
| methoxy | 138 | -33 |
| mercapto | 140 | -41 |
| acetamido | 141 | -44 |
| hydroxymethyl | 142 | -19 |
| formyl | 142 | -38 |
| methylthio | 142 | -31 |
| carboxy | 143 | -38 |
| 4-chlorophenyl | 143 | -31 |
| allyl | 144 | -23 |
| cyanomethyl | 145 | -33 |
| fluoromethyl | 146 | -28 |
| dihydroxyboryl | 158 | -25 |